Calculated reactions, lowest barriers found (gas phase, no zero-point energy; reactants and products apart; closed-shell steps only)

reaction, barrier, reaction energy (eV)
C/C(=C/OC(Cl)CC=O)ON >> CC(C=O)ON.O=C/C=C\Cl  2.21 ± 0.03  0.39 ± 0.03
C/C(=C/OC(Cl)CC=O)ON >> C[C@@H](ON)[C@H]1OC=C[C@H](Cl)O1  2.43 ± 0.03  -0.50 ± 0.03
C/C(=C/OC(Cl)CC=O)ON >> CC(=O)C=O.NC(Cl)CC=O  2.91 ± 0.09  -1.88 ± 0.03
C/C(=C/OC(Cl)CC=O)ON >> C/C(=C/OC(Cl)/C=C/O)ON  2.98 ± 0.03  0.37 ± 0.03
C/C(=C/OC(Cl)CC=O)ON >> C[C@@]1(CO[C@@H](Cl)CC=O)NO1  3.50 ± 0.04  -0.12 ± 0.03
C/C(=C/OC(Cl)CC=O)ON >> C=C=COC(Cl)CC=O.NO  3.60 ± 0.03  1.41 ± 0.03
C#CC1(F)CN1.CCC=C=N >> CC[C@@H](C#N)/C=C/[C@]1(F)CN1  0.82 ± 0.03  -2.94 ± 0.03
C#CC1(F)CN1.CCC=C=N >> CCC(C#N)C=C=C(F)CN  1.35 ± 0.03  -2.66 ± 0.03
C#CC1(F)CN1.CCC=C=N >> C=C(C(=N)/C=C/C)C1(F)CN1  1.45 ± 0.03  -2.40 ± 0.03
C#C/C(N)=C(/[S-])C#[O+] >> [NH2+]=C1C=C=C([O-])C1=S  2.25 ± 0.02  0.55 ± 0.09
C=CC(C)(C)C(N)N >> C=CC(C)(C)C=N.N  2.51 ± 0.02  0.56 ± 0.02
C=COCCCl.CC1=C(O)N1C >> C[C@@H](OCCCl)[C@@]1(C)C(=O)N1C  0.75 ± 0.04  -3.10 ± 0.04
C=COCCCl.CC1=C(O)N1C >> CN1C(=O)C1(C)CCOCCCl  1.12 ± 0.04  -2.89 ± 0.04
COC=C=C1CC(C)CS1 >> C#C[C@@H]1C[C@H](C)CS1.C=O  2.39 ± 0.03  0.76 ± 0.03
COC=C=C1CC(C)CS1 >> C#C[C@@H]1C[C@@H](C)CS1.C=O  2.41 ± 0.03  0.75 ± 0.03
COC=C=C1CC(C)CS1 >> C#CC1=CC(C)CS1.CO  3.02 ± 0.03  0.83 ± 0.03
COC=C=C1CC(C)CS1 >> C=C(C)CC(S)=C=COC  3.31 ± 0.09  0.85 ± 0.03